Easiest reactions found, calculated (gas phase, no zero-point energy; products apart; ±3 kJ/mol)

COB(O)C(SC)C(=O)F

| product | reaction energy (kJ/mol) | barrier (kJ/mol) |
|---|---|---|
| COB(O)C(=C=O)SC.F | 77 | 190 |
| C=S.COB(O)/C=C(\O)F | 157 | 228 |
| COB(O)/C(SC)=C(\O)F | 39 | 284 |